Calculated reactions and barriers (gas phase, electronic energies; from a machine-learned potential, ±2 kJ/mol)

C(=C1CCC1=[S:2])=[NH:1] → C(C1=C([SH:2])CC1)#[N:1] ([1,5] hydrogen shift): broken N1–H3; formed S2–H3; barrier 77 kJ/mol   ΔE = -81 kJ/mol

N=[C:1]=C1CCC1=[S:2] → N=[C:1]1C2=C(CC2)[S:2]1 (ring closure (ring of 4)): formed C1–S2; barrier 125 kJ/mol   ΔE = 105 kJ/mol

C1CC(=[S:3])C1=[C:2]=[NH:1] → C1CC2=C1[CH:2]=[N:1][S:3]2 (rearrangement): broken N1–H4; formed N1–S3, C2–H4; barrier 242 kJ/mol   ΔE = -69 kJ/mol

S=C1CC[C:3]1=[C:2]=[NH:1] → S=C1CC[C:3]12[N:1]=[CH:2]2 (rearrangement): broken N1–H4; formed N1–C3, C2–H4; barrier 252 kJ/mol   ΔE = 79 kJ/mol